Calculated reactions, lowest barriers found (electronic energies, gas phase; reactants and products apart; closed-shell steps only)

CCC(C)CBr.SC1=CC=CC1

| product | barrier (eV) | reaction energy (eV) | kind |
|---|---|---|---|
| C[C@@H](CBr)[C@H](C)[C@]1(S)C=CCC1 | 2.32 ± 0.09 | -0.69 ± 0.04 | addition |
| C[C@@H](CBr)CC[C@@H]1C=C[C@@H](S)C1 | 2.50 ± 0.04 | -0.75 ± 0.04 | addition |

* * *

CO/C(Br)=C/CC[SiH3]

| product | barrier (eV) | reaction energy (eV) | kind |
|---|---|---|---|
| C=CC(Br)OC.C=[SiH2] | 2.79 ± 0.02 | 1.75 ± 0.02 |  |

* * *

CON(C(C)=S)C(C)SC

| product | barrier (eV) | reaction energy (eV) | kind |
|---|---|---|---|
| C=O.CSC(C)/N=C(/C)S | 1.81 ± 0.03 | -0.73 ± 0.03 | loss of formaldehyde |
| C=O.CSC(C)/N=C(\C)S | 1.97 ± 0.03 | -0.56 ± 0.03 | loss of formaldehyde |
| C=C(S)N(OC)C(C)SC | 2.71 ± 0.03 | 0.66 ± 0.03 | [1,3] hydrogen shift |